Partners for CP(C)C1=CC(=O)C=CC1=O: lowest computed barriers found (gas phase, no zero-point energy; relative to separate molecules; from a machine-learned potential)

| partner | products | barrier (kJ/mol) | reaction energy (kJ/mol) |
|---|---|---|---|
| acetic acid | CC(=O)O[C@@H]1C(=O)C=CC(=O)[C@H]1P(C)C | 136 ± 4 | -27 ± 4 |
| hydrogen fluoride | CP(C)C1=CC(O)(F)C=CC1=O | 154 ± 4 | -13 ± 4 |
| methanethiol | CSC1(O)C=CC(=O)C(P(C)C)=C1 | 144 ± 4 | -39 ± 4 |
| hydrogen sulfide | CP(C)C1=CC(=O)C=CC1(O)S | 140 ± 9 | -26 ± 4 |
| hydroxyborane | CP(C)C1=CC(=O)C=CC1OBO | 64 ± 4 | -204 ± 4 |
| methylamine | CNC1(O)C=CC(=O)C=C1P(C)C | 124 ± 4 | -42 ± 4 |